Computed barriers and reaction energies (gas phase, no zero-point energy; reactants and products apart; ±0.7 kcal/mol)

C[C:1](CCC=N)=[O:2].C[NH:3]C>>C[C:1](CCC=N)([OH:2])[N:3](C)C
broken N3-H4; formed C1-N3, O2-H4
activation energy 30 kcal/mol, ΔE -7 kcal/mol

C[C:2](=O)[CH2:1]CC=N.C[NH:3]C>>C[C:2](=O)[N:3](C)C.N=CC[CH3:1]
broken C1-C2, N3-H4; formed C1-H4, C2-N3
activation energy 62 kcal/mol, ΔE -12 kcal/mol

CC(=O)C[CH2:2][CH:1]=N.C[NH:3]C>>CC(=O)C[CH3:2].C[N:3](C)[CH:1]=N
broken C1-C2, N3-H4; formed C1-N3, C2-H4
activation energy 65 kcal/mol, ΔE -8 kcal/mol